Calculated reactions, lowest barriers found (gas phase, electronic energies; relative to separate molecules; products apart, ions in contact; closed-shell steps only; machine-learned potential)

CN=C(OC)OC

| product | barrier (kJ/mol) | reaction energy (kJ/mol) | kind |
|---|---|---|---|
| COC(=O)N(C)C | 231 ± 2 | -108 ± 2 | [1,3] shift of a group |
| CNC1(OC)CO1 | 274 ± 2 | 79 ± 2 |  |
| CN=C=O.COC | 294 ± 2 | 16 ± 2 |  |
| C.C=NC(=O)OC | 295 ± 2 | -17 ± 2 | loss of methane |


O=C=NC1=CCN[C]1

| product | barrier (kJ/mol) | reaction energy (kJ/mol) | kind |
|---|---|---|---|
| C=CC(=C=N)N=C=O | 141 ± 3 | -9 ± 2 | ring opening |
| O=C=NC1=CCN=C1 | 194 ± 2 | -130 ± 2 | [1,2] hydrogen shift |


CC1=NC(=O)C(C)(Cl)S1

| product | barrier (kJ/mol) | reaction energy (kJ/mol) | kind |
|---|---|---|---|
| Cc1nc([O-])c(C)[s+]1Cl | 191 ± 9 | 121 ± 3 | [1,2] shift of a group |
| C=C1SC(C)=NC1=O.Cl | 210 ± 3 | 56 ± 3 | loss of hydrogen chloride |
| CC(=S)/N=C1/OC1(C)Cl | 229 ± 3 | 200 ± 3 | [1,5] shift of a group |
| C=C1NC(=O)C(C)(Cl)S1 | 290 ± 3 | 5 ± 3 | [1,3] hydrogen shift |
| C=C(Cl)C(=O)NC(C)=S | 364 ± 3 | 69 ± 3 |  |
| C=C1N=C(O)C(C)(Cl)S1 | 418 ± 3 | 45 ± 3 | [1,5] hydrogen shift |


C=C1C[C@]1(O[C@H](C)F)[C@H](C)N

| product | barrier (kJ/mol) | reaction energy (kJ/mol) | kind |
|---|---|---|---|
| CC(=O)F.CC1=C(C(C)N)C1 | 236 ± 3 | 20 ± 3 |  |
| C[C@H](F)O[C@]12C[C@@]1(C)N[C@H]2C | 297 ± 3 | -10 ± 3 |  |
| C=C1C=C1C(C)N.CC(O)F | 304 ± 3 | 128 ± 3 |  |
| C=C1C[C@]1(O)[C@H](C)N.C=CF | 323 ± 3 | 108 ± 3 |  |
| C[C@H](N)[C@@]12C[C@]1(C)[C@@](C)(F)O2 | 386 ± 3 | -56 ± 3 |  |
| C=C1C[C@H]1O[C@H](C)F.CC=N | 435 ± 3 | 93 ± 3 |  |
| C[C@H](N)[C@@]12C[C@H]1CC[C@H](F)O2 | 452 ± 3 | 46 ± 3 |  |


CNC1=C(C)OC1O

| product | barrier (kJ/mol) | reaction energy (kJ/mol) | kind |
|---|---|---|---|
| CN/C(=C\O)C(C)=O | 70 ± 2 | -124 ± 2 | ring opening |
| CN/C(C=O)=C(\C)O | 178 ± 2 | -118 ± 2 |  |
| CC#CNC.O=CO | 251 ± 2 | 20 ± 2 | retro-[2+2] cycloaddition |


C=CS/C=C\F.NC1ON1CF

| product | barrier (kJ/mol) | reaction energy (kJ/mol) | kind |
|---|---|---|---|
| F/C=C\SCCNC1ON1CF | 258 ± 4 | -68 ± 4 | addition |


CC1=C(C(=O)Br)OPO1

| product | barrier (kJ/mol) | reaction energy (kJ/mol) | kind |
|---|---|---|---|
| C=C1OPO/C1=C(/O)Br | 167 ± 3 | 90 ± 3 | [1,5] hydrogen shift |
| CC(=O)C(=C=O)OPBr | 200 ± 3 | 56 ± 3 |  |
| CC1=[O+][P-]OC1C(=O)Br | 213 ± 3 | 142 ± 9 | hydrogen shift |
| CC(=O)C1=C(Br)OPO1 | 261 ± 3 | 50 ± 3 | [1,5] shift of a group |


C=NC(=O)F.CC/C(P)=N/P

| product | barrier (kJ/mol) | reaction energy (kJ/mol) | kind |
|---|---|---|---|
| CC/C(P)=[N+](/P)C/N=C(/[O-])F | 36 ± 3 | 26 ± 3 | addition |
| CCC(P)(CNC(=O)F)N=P | 109 ± 3 | -125 ± 3 | addition |
| CC/C(=N/P)PC/N=C(\O)F | 114 ± 3 | -51 ± 3 | addition |
| CCC(=P)N(P)CNC(=O)F | 116 ± 3 | -146 ± 3 | addition |
| CC/C(=N/P)PO/C(F)=N\C | 146 ± 3 | -66 ± 3 | addition |
| CC(C/N=C(\O)F)/C(P)=N/P | 184 ± 3 | -80 ± 3 | addition |


CCC1=CC(C)/C1=N/C

| product | barrier (kJ/mol) | reaction energy (kJ/mol) | kind |
|---|---|---|---|
| C/C=C/C(=C=NC)CC | 154 ± 3 | 13 ± 3 | ring opening |
| C/C=C\C(=C=NC)CC | 176 ± 3 | 14 ± 3 | ring opening |
| C=NC1=C(CC)CC1C | 360 ± 3 | 2 ± 3 | [1,5] hydrogen shift |
| CCC1=CC(C)=C1NC | 364 ± 3 | 152 ± 3 | [1,3] hydrogen shift |


[O-]c1c[n+]#co1

| product | barrier (kJ/mol) | reaction energy (kJ/mol) | kind |
|---|---|---|---|
| O=C=CN=C=O | 45 ± 9 | -190 ± 2 | ring opening |
| C#N.[C-]#[O+].[C-]#[O+] | 51 ± 2 | -205 ± 2 |  |
| [C-]#[N+]C1OC1=O | 137 ± 2 | -46 ± 2 | [3,3] sigmatropic shift |


CCC(C)(P)C(C)(C)N

| product | barrier (kJ/mol) | reaction energy (kJ/mol) | kind |
|---|---|---|---|
| C.CCC(C)(P)C(C)=N | 343 ± 9 | 39 ± 3 | loss of methane |
| CC.CC(=P)C(C)(C)N | 349 ± 3 | 66 ± 3 | loss of ethane |
| C=C(C)N.CCC(C)P | 357 ± 9 | 67 ± 3 |  |
| CC(C)=N.CCC(C)P | 392 ± 3 | 51 ± 3 |  |


CO/C([O-])=C\c1ccc(C)cc1

| product | barrier (kJ/mol) | reaction energy (kJ/mol) | kind |
|---|---|---|---|
| CO.Cc1c[c-]c(C=C=O)cc1 | 233 ± 2 | 228 ± 2 | loss of methanol |